Computed reactions and barriers (gas phase, no zero-point energy; products apart; closed-shell steps only)

C=[C:3]([C:2](O)(C#[CH:1])/C(Cl)=C/C)[NH2:4] → C/C=C(\Cl)[C:2](O)=C=[CH2:1].C=[C:3]=[NH:4] (fragmentation): broken C2–C3, N4–H5; formed C1–H5; ΔE 1.05 ± 0.03 eV; Ea = 2.78 ± 0.03 eV


CN1CO[C:2](C#N)=[CH:1]1 → CN1CO[CH:2](C#N)[C:1]1 ([1,2] hydrogen shift): broken C1–H3; formed C2–H3; ΔE 1.09 ± 0.02 eV; Ea = 2.63 ± 0.03 eV

CN1C=[C:1](C#N)O[CH2:2]1 → C[N+]1=[CH:2]O[CH:1](C#N)[CH-]1 (hydrogen shift): broken C2–H3; formed C1–H3; ΔE 1.41 ± 0.03 eV; Ea = 2.72 ± 0.03 eV

C[N:1]1C=C(C#N)O[CH2:2]1 → C/[N:1]=C/[C-](C#N)[O+]=[CH2:2] (ring opening): broken N1–C2; ΔE 1.84 ± 0.02 eV; Ea = 2.96 ± 0.03 eV

N#C[C:2]1=CN([CH3:1])CO1 → N#C[CH:2]1[CH-][N+](=[CH2:1])CO1 ([1,4] hydrogen shift): broken C1–H3; formed C2–H3; ΔE 1.31 ± 0.02 eV; Ea = 3.46 ± 0.02 eV


C[C@@:1]1([C@H](F)CO)[CH2:2][PH:3]1 → C/[C:1](C(F)CO)=[CH:2]/[PH2:3] (rearrangement): broken C1–P3, C2–H4; formed P3–H4; ΔE 0.24 ± 0.02 eV; Ea = 2.52 ± 0.09 eV

C[C@@]1([C@H:1]([F:2])[CH2:3]O)CP1 → CC1(/[CH:1]=[CH:3]/O)CP1.[FH:2] (loss of hydrogen fluoride): broken C1–F2, C3–H4; formed F2–H4; ΔE 0.54 ± 0.02 eV; Ea = 2.75 ± 0.02 eV

C[C@@]1([C@H](F)C[OH:1])[CH2:2][PH:3]1 → CC1([CH3:2])C(F)C[O:1][PH:3]1 (rearrangement): broken O1–H4, C2–P3; formed O1–P3, C2–H4; ΔE -0.99 ± 0.02 eV; Ea = 3.14 ± 0.02 eV